Calculated barriers (gas phase, no zero-point energy; relative to separate molecules; closed-shell steps only; from a machine-learned potential)

product, barrier (eV)

Reactions of C=COCC(C)O
C[C@H]1OC[C@H](C)O1	2.33 ± 0.01
C=C(C)O.CC=O	2.39 ± 0.01  (loss of acetaldehyde)
C=CCOC=C.O	3.17 ± 0.01  (loss of water)
C=CO/C=C/C.O	3.26 ± 0.01  (loss of water)
C[C@H]1CO[C@H](O)C1	4.03 ± 0.02
C=COC.CC=O	4.60 ± 0.01  (loss of acetaldehyde)


Reactions of C/C=C/[C@H]1C(=O)C[C@H]1F
C/C=C/C=C=O.C=CF	1.96 ± 0.03  (retro-[2+2] cycloaddition)
C/C=C/C=C\F.C=C=O	2.26 ± 0.03  (retro-[2+2] cycloaddition)
C=C[C@H]1[C@@H]2[C@H](F)C[C@@]21O	2.55 ± 0.03
CC/C=C\C(=O)/C=C/F	2.56 ± 0.09
C/C=C/C1C=CC1=O.F	2.57 ± 0.03  (loss of hydrogen fluoride)
CC/C=C\C(F)C=C=O	2.81 ± 0.03
C/C=C/CC(F)C=C=O	3.28 ± 0.03
C#CC.OC1=CC(F)C1	3.31 ± 0.03


Reactions of CC1=[PH]2OC12C.ON1COCN1
C[C@H]1PO[C@]1(C)N1COCN1O	2.15 ± 0.04
C[C@H]1OP[C@]1(C)N1COCN1O	3.57 ± 0.04